Easiest reactions found, calculated (electronic energies, gas phase; relative to separate molecules; ±0.8 kcal/mol)

CC(F)CC=N.C[SiH2]C(F)Cl

| product | barrier (kcal/mol) | reaction energy (kcal/mol) | kind |
|---|---|---|---|
| C[C@H](F)CCN[Si@@H](C)[C@H](F)Cl | 44 | -42 | addition |